Easiest reactions found, calculated (electronic energies, gas phase; reactants and products apart; closed-shell steps only; from a machine-learned potential)

O=C=C(CC(F)(F)F)C1CCC1

| product | barrier (kcal/mol) | reaction energy (kcal/mol) |
|---|---|---|
| O=C1CCCC=C1CC(F)(F)F | 62.9 ± 0.9 | -35.7 ± 0.8 |
| C=C.O=C1CC=C1CC(F)(F)F | 71.4 ± 0.8 | 20.1 ± 0.8 |
| C1=CCC1.OC#CCC(F)(F)F | 73.7 ± 0.8 | 59.7 ± 0.8 |
| C=C(CC)C(=C=O)CC(F)(F)F | 83.2 ± 2.2 | -8.3 ± 0.8 |


CC(F)=C=O.CN(C)C

| product | barrier (kcal/mol) | reaction energy (kcal/mol) |
|---|---|---|
| CN(C)CC(C)(F)C=O | 32.3 ± 0.6 | -39.4 ± 0.6 |


C=C1C[C@H](CC)[C@H](C)C1

| product | barrier (kcal/mol) | reaction energy (kcal/mol) |
|---|---|---|
| C=CC(CC)CC(=C)C | 66.5 ± 0.4 | 16.2 ± 0.4 |


C=C=C=COC.C=C[C-]1[S+]2OC12C

| product | barrier (kcal/mol) | reaction energy (kcal/mol) |
|---|---|---|
| CO[CH-]C#CCC/C=C1/[S+]2OC12C | 21.7 ± 2.2 | 12.6 ± 2.2 |
| CO[CH-]C#CCC/C=C1\[S+]2OC12C | 23.1 ± 0.9 | 13.1 ± 2.2 |
| C=C=C1[C@H](OC)CC=C2SO[C@]12C | 26.0 ± 0.9 | -36.7 ± 0.9 |
| C=C[C@]12CC#C[C@H](OC)[C@@]1(C)OS2 | 34.8 ± 0.9 | -2.9 ± 0.9 |
| C=C[C@]12SO[C@@]1(C)C(=C)/C2=C/OC | 42.0 ± 2.2 | -34.6 ± 0.9 |


CC(=C=O)C(=O)O.O=CO

| product | barrier (kcal/mol) | reaction energy (kcal/mol) |
|---|---|---|
| CC(=C=O)C(O)(O)OC=O | 18.6 ± 0.4 | 10.1 ± 0.4 |
| CC(C(=O)O)C(=O)OC=O | 19.4 ± 0.4 | -16.7 ± 0.4 |


C=CC(C)/C(=C/OO)ON=O

| product | barrier (kcal/mol) | reaction energy (kcal/mol) |
|---|---|---|
| C=CC(C)C(=O)C=O.O=NO | 12.8 ± 0.8 | -63.9 ± 0.8 |


CC(=O)OCC(=C=O)CCO

| product | barrier (kcal/mol) | reaction energy (kcal/mol) |
|---|---|---|
| C=C(CCO)C(=O)OC(C)=O | 25.5 ± 0.4 | -10.5 ± 0.4 |
| CC(=O)OCC1CCOC1=O | 48.6 ± 0.4 | -32.0 ± 0.4 |
| C=C(C=O)COC(C)=O.C=O | 60.0 ± 0.5 | 18.9 ± 0.5 |
| CC1(O)OC/C(=C/CO)C1=O | 69.2 ± 0.5 | 5.6 ± 0.5 |
| C=CC(=C=O)COC(C)=O.O | 70.8 ± 0.4 | 8.6 ± 0.4 |


C#N.N#CCC=C=O

| product | barrier (kcal/mol) | reaction energy (kcal/mol) |
|---|---|---|
| N#CCC1N=CC1=O | 36.6 ± 2.1 | -3.9 ± 0.6 |
| N#C/C=C/C(=O)C=N | 39.2 ± 0.6 | -14.6 ± 0.6 |
| N#C/C=C\C(=O)C=N | 39.7 ± 0.6 | -12.2 ± 0.6 |
| C=NC(=O)/C=C/C#N | 43.0 ± 0.6 | -14.4 ± 0.6 |
| N=CN=C=CC=C=O | 43.3 ± 0.6 | 16.4 ± 0.6 |
| N#CCC#COC=N | 45.4 ± 0.6 | 23.0 ± 0.6 |
| C=CC(=O)/N=C\C#N | 49.9 ± 0.6 | -10.4 ± 0.6 |
| N#C[C@H]1C(=O)[C@@H]1C=N | 52.0 ± 0.6 | 13.1 ± 0.6 |
| C=NOC#CCC#N | 70.7 ± 0.6 | 60.2 ± 0.6 |


C=CO.O=C=CCF

| product | barrier (kcal/mol) | reaction energy (kcal/mol) |
|---|---|---|
| O=CCC(=O)CCF | 18.9 ± 0.6 | -34.9 ± 0.6 |
| CC(O)OC#CCF | 40.8 ± 0.6 | 9.1 ± 0.6 |


NCC(=C=O)c1ccc(Cl)cc1

| product | barrier (kcal/mol) | reaction energy (kcal/mol) |
|---|---|---|
| C=N.OC#Cc1ccc(Cl)cc1 | 51.6 ± 0.9 | 52.7 ± 0.8 |
| C=N.O=C=Cc1ccc(Cl)cc1 | 60.1 ± 0.9 | 22.3 ± 0.8 |
| C=N.O=C=C=C1C=CC(Cl)=CC1 | 71.1 ± 0.8 | 65.5 ± 0.8 |


CC(C)CC=C=O.NN

| product | barrier (kcal/mol) | reaction energy (kcal/mol) |
|---|---|---|
| CC(C)C/C=C(/[O-])[NH2+]N | 0.9 ± 0.6 | -0.1 ± 0.6 |


CSC1(CO)NC(C)=C1C

| product | barrier (kcal/mol) | reaction energy (kcal/mol) |
|---|---|---|
| CS/C(CO)=C(/C)C(C)=N | 38.3 ± 0.7 | -8.4 ± 0.7 |
| C=C1NC(CO)=C1C.CS | 60.5 ± 0.7 | 30.3 ± 0.7 |
| CC1=C(C)C(CO)=N1.CS | 60.7 ± 0.7 | 50.2 ± 0.7 |
| CS[C@]12CO[C@@]1(C)[C@H](C)N2 | 74.1 ± 0.8 | 10.5 ± 0.7 |
| C=C(N)/C(C)=C(\CO)SC | 96.6 ± 0.7 | -7.5 ± 0.7 |